Loss of hydrogen cyanide, calculated (gas phase, no zero-point energy; products apart; closed-shell steps only)

(barrier, reaction energy; kcal/mol)
COC(Br)/C(C)=C(\C)OC=N | C#N.CO[C@H](Br)[C@H](C)C(C)=O | 39.5 ± 0.8 | -4.2 ± 0.8
C=C(C=O)N(C=N)C(C)CC | C#N.CCC(C)/N=C(\C)C=O | 57.4 ± 0.8 | 5.5 ± 0.8
C/N=C(/CN)CC=N | C#N.C=C(CN)NC | 44.4 ± 0.6 | 8.5 ± 0.6
C=NOC1(N)OCCC1=C | C#N.C=C1CCOC1(N)O | 61.3 ± 0.7 | -26.9 ± 0.7
COC(Br)/C(C)=C(\C)OC=N | C#N.CO[C@H](Br)[C@@H](C)C(C)=O | 37.8 ± 0.8 | -4.3 ± 0.8
CC(P)/N=C(/Cl)OC#N | C#N.C/C(P)=N/C(=O)Cl | 47.9 ± 0.7 | -15.9 ± 0.6
C[C@H]1OCO[C@@H]1C=N | C#N.CC1COCO1 | 103.9 ± 2.1 | 11.0 ± 0.6